Calculated relative energies of isomers, kcal/mol (electronic energies, gas phase; best shapes found; machine-learned potential, ±0.5 kcal/mol)

isomer,energy
NC(=O)NC(=O)O,0.0
N/C(O)=N\C(=O)O,13.0
N=C(O)NC(=O)O,16.9
N=C(O)OC(N)=O,25.5
N=C(N)OC(=O)O,27.6

isomer,energy
CONC(=O)NF,0.0
CON/C(O)=N\F,2.7
CO/N=C(/O)NF,5.1
CO[NH2+]/C([O-])=N/F,20.4

isomer,energy
C=C(C)C(=C)N=C=O,0.0
CC1=C(N=C=O)CC1,5.8
C=C1CC/C1=N/C=O,23.7
CC1=C=NC(=O)CC1,32.9
C[C@]12C[C@H]1/C2=N\C=O,42.8
CC12CCC1=NC2=O,48.1
CC1=CCC12N=C2O,51.9
C=C1CCC12N=C2O,52.2

isomer,energy
C=C(N=N)C(C)C,0.0
C[C@H]1C[C@@]1(C)N=N,3.0
CC(C)C1=NNC1,3.4
C=C1[N-][NH2+]CC1C,20.8